Calculated relative energies of isomers, kcal/mol (gas phase, electronic energies; best shapes found; machine-learned potential, ±0.5 kcal/mol)

C=C(C(C)C)N(C)CC < C=C([C-](C)C)[NH+](C)CC < [CH-]=C(C(C)C)[NH+](C)CC
0.0, 58.4, 69.5

---

CN(N)C(S)C=O < CNC(C=S)ON < C/N=C\C(S)ON < C=NC(S)CON < CN1[C@@H](S)[C@@H]1ON < C/[N+](=C/S)[CH-]ON
0.0, 22.5, 23.1, 24.1, 36.4, 58.7